Calculated relative energies of isomers, kcal/mol (gas phase, no zero-point energy; best shapes found; from a machine-learned potential)

isomer,energy
O=C1C=CCC(S)=C1,0.0
C=C(S)/C=C1\C=CO1,58.3 ± 0.6
S=C1C=C2CC(C1)O2,75.0 ± 0.6
SC1=CC2=CC(C1)O2,88.2 ± 0.6

---

isomer,energy
CNc1ocnc1C(=S)CN,0.0
CNC1=NCC(=S)/C1=N/CO,19.9 ± 0.8
C/N=C1\NCC(=S)\C1=N\CO,21.3 ± 0.8
CNC12NCC(=S)C1=NCO2,29.1 ± 0.8

---

isomer,energy
N#CCCC(=O)C(=O)O,0.0
N#CC/C=C(\O)C(=O)O,0.5 ± 0.6
N#CC1CC(=O)C1(O)O,23.9 ± 0.6
N#CC/C=C1/OC1(O)O,46.5 ± 0.6
O=C1CC=C=NC1(O)O,57.1 ± 0.6

---

isomer,energy
CC(=O)OCCC(C)C,0.0
C[C@H]1CCO[C@](C)(O)C1,3.1 ± 0.4
CC(=O)CC(C)CCO,12.0 ± 0.4
C=C(O)CC(C)CCO,24.8 ± 0.4
C/C(O)=C/C(C)CCO,24.9 ± 0.4

---

isomer,energy
C/C=C(CBr)/C(Cl)=C\C(C)=N,0.0
C/C(N)=C1\C(Cl)=C(CBr)C1C,2.4 ± 0.8
C/C=C(\CBr)C(Cl)=C=C(C)N,11.2 ± 0.8
CC(C)/C(CBr)=C(/Cl)C#CN,18.9 ± 0.8
C=C[C@]1(CBr)C(Cl)=C1[C@H](C)N,37.5 ± 0.8

---

isomer,energy
O=C(O)/C(O)=C/c1ccccc1,0.0
O=C(O)C(=O)Cc1ccccc1,0.6 ± 0.5
OC(O)=C1Cc2ccccc2O1,24.7 ± 0.5
O=C(O)C(=O)/C=C1/C=CC=CC1,28.2 ± 0.5
O=C1OC1(O)Cc1ccccc1,29.6 ± 0.5
O=C1CC2(C=CC=CC2)OC1=O,31.1 ± 0.5
O=C1C[C@H]2C=CC=C[C@@H]2OC1=O,35.3 ± 0.5
O=C1CC2=C[C@H]3C=C[C@@H]2[C@]1(O)O3,65.3 ± 0.6